Calculated relative energies of isomers, kJ/mol (electronic energies, gas phase; best shapes found; from a machine-learned potential, ±2 kJ/mol)

| isomer | energy |
|---|---|
| CC(=O)C(C)CN | 0 |
| C/C(O)=C(/C)CN | 48 |
| C[C@H](O)[C@]1(C)CN1 | 89 |

---

| isomer | energy |
|---|---|
| CC/C=C1\C[SiH2]C(C)O1 | 0 |
| CC[C@H]1/C(=C/[SiH3])O[C@H]1C | 51 |
| C=CO/C(=C/CC)C[SiH3] | 77 |
| C/C=C/[C@]1(C[SiH3])O[C@@H]1C | 80 |

---

| isomer | energy |
|---|---|
| CC/C(C)=C(\F)C=N | 0 |
| C/C=C(C)\C(F)=C\N | 6 |
| C=C(CC)/C(F)=C\N | 24 |
| CCC1(C)NC=C1F | 88 |

---

| isomer | energy |
|---|---|
| CC1(C)[C@@H](CO)OC[C@H]1O | 0 |
| CC(C)(CCO)C(O)C=O | 2 |
| C=C(O)C(C)(C)C(O)CO | 17 |
| CC(C)C(CO)OCC=O | 41 |
| COC(CO)C(C)(C)C=O | 49 |